Calculated reactions, lowest barriers found (electronic energies, gas phase; products apart; from a machine-learned potential, ±2 kJ/mol)

**CN(C)C(S)(Cl)Br**

| product | barrier (kJ/mol) | reaction energy (kJ/mol) | kind |
|---|---|---|---|
| Br.CN(C)C(=S)Cl | 38 | -12 | loss of hydrogen bromide |
| CN(C)C(=S)Br.Cl | 61 | -18 | loss of hydrogen chloride |
| C[NH+](C)C([S-])(Cl)Br | 134 | +52 | [1,3] hydrogen shift |
| CN(C)C(Br)SCl | 170 | -6 |  |

---

**CN1C(N)=C1C(=O)Cl**

| product | barrier (kJ/mol) | reaction energy (kJ/mol) | kind |
|---|---|---|---|
| C/N=C(\N)C(Cl)=C=O | 51 | -153 |  |
| C/N=C(/N)C(Cl)=C=O | 53 | -140 |  |
| CN1C(=N)C1=C=O.Cl | 74 | +76 | loss of hydrogen chloride |
| C/N=C(/[C]N)C(=O)Cl | 89 | -35 | ring opening |
| CN1C(=N)/C1=C(\O)Cl | 130 | +18 | [1,5] hydrogen shift |
| C=NC(N)=C=C(O)Cl | 134 | -48 |  |